Computed reactions, easiest found (gas phase, no zero-point energy; products apart; closed-shell steps only)

reaction, barrier, reaction energy (kJ/mol)
C[C@H]1SC[C@@H]1CC(=O)Br>>C/C=C/CC(=O)Br.C=S  243 ± 9  +130 ± 3
C[C@H]1SC[C@@H]1CC(=O)Br>>C=CC(CS)CC(=O)Br  253 ± 9  +24 ± 3
C[C@H]1SC[C@@H]1CC(=O)Br>>C[C@H]1O[C@]2(Br)C[C@H]1CS2  270 ± 3  0 ± 3
C[C@H]1SC[C@@H]1CC(=O)Br>>C=C(O)Br.CC1=CCS1  290 ± 3  +184 ± 3